Calculated reactions, lowest barriers found (gas phase, no zero-point energy; reactants and products apart; closed-shell steps only)

From N#C[C@@H]1CC[C@@]1(O)F

| product | reaction energy (kJ/mol) | barrier (kJ/mol) |
|---|---|---|
| N=C=CCCC(=O)F | 21 ± 2 | 163 ± 2 |
| F.N#CC1CCC1=O | 48 ± 2 | 201 ± 2 |
| F.N#CC1=C(O)CC1 | 78 ± 2 | 245 ± 2 |
| N#CCCCC(=O)F | -92 ± 2 | 276 ± 9 |
| CCC(C#N)C(=O)F | -66 ± 2 | 327 ± 2 |

From C=C(F)C(=O)CCC

| product | reaction energy (kJ/mol) | barrier (kJ/mol) |
|---|---|---|
| C=C(F)/C(O)=C\CC | 48 ± 2 | 291 ± 2 |
| C=CC.CC(F)=C=O | 180 ± 2 | 299 ± 2 |
| CC1(F)CCCC1=O | -76 ± 2 | 308 ± 9 |
| C=C(F)C=O.C=CC | 127 ± 2 | 324 ± 2 |
| C#CC(=O)CCC.F | 122 ± 2 | 341 ± 2 |

From CC1(C)C2=CC21.CC1C=CCC1

| product | reaction energy (kJ/mol) | barrier (kJ/mol) |
|---|---|---|
| CC1(C)C=C[C@@H]1[C@@]1(C)C=CCC1 | -285 ± 2 | 55 ± 2 |

From [SiH3]/C=C(\C=S)C1CCC(=S)C1

| product | reaction energy (kJ/mol) | barrier (kJ/mol) |
|---|---|---|
| S=C1CCC(C2=CS[SiH2]C2)C1 | -164 ± 3 | 152 ± 3 |

From C#C/C(=C/S)CCC

| product | reaction energy (kJ/mol) | barrier (kJ/mol) |
|---|---|---|
| C=C=C=CS.C=CC | 144 ± 2 | 263 ± 3 |
| C=C=C(C=S)CCC | -17 ± 2 | 264 ± 2 |
| C#CC(=C)C=S.CC | 95 ± 2 | 274 ± 2 |
| C#C[C@@H]1CCC[C@@H]1S | -46 ± 2 | 444 ± 3 |

From C=CSN(C)/C(C)=C/C

| product | reaction energy (kJ/mol) | barrier (kJ/mol) |
|---|---|---|
| C/N=C(/C)C(C)CC=S | -49 ± 3 | 111 ± 3 |
| C/N=C(\C)C(C)CC=S | -63 ± 3 | 118 ± 3 |
| C=N/C(C)=C/C.CC=S | 40 ± 3 | 193 ± 3 |

From O=C1NC12CCOC2=S

| product | reaction energy (kJ/mol) | barrier (kJ/mol) |
|---|---|---|
| N=C(O)C1=CCOC1=S | -111 ± 3 | 225 ± 9 |
| N=C1CCOC(=S)C1=O | -18 ± 3 | 243 ± 3 |

From C/C=C(/F)C(C)(C)N=O

| product | reaction energy (kJ/mol) | barrier (kJ/mol) |
|---|---|---|
| C=CC1(F)N(O)C1(C)C | 26 ± 3 | 143 ± 3 |
| CC1(C)C(F)=CC[NH+]1[O-] | 0 ± 3 | 173 ± 9 |
| CC#CC(C)(C)N=O.F | 89 ± 3 | 297 ± 3 |